Calculated start, saddle point and product (gas phase, electronic energies; from a machine-learned potential, ±0.6 kcal/mol)

CP1(C)(C)C/C(=C/Cl)O1 → C=P(C)(C)CC(=O)CCl

Reactant (Å):
C 1.715 2.765 0.086
C 0.973 1.655 0.146
O 0.935 0.725 1.097
Cl 2.826 3.181 1.341
H 1.656 3.459 -0.734
C -0.010 1.151 -0.874
P -0.227 -0.413 0.050
C -1.419 -1.240 -1.106
C -1.260 -0.533 1.528
C 1.092 -1.646 -0.069
H 0.358 1.000 -1.888
H -0.951 1.703 -0.919
H -1.042 -1.216 -2.128
H -1.579 -2.281 -0.823
H -2.385 -0.732 -1.085
H -0.630 -0.546 2.412
H -1.883 0.361 1.575
H -1.904 -1.408 1.482
H 1.101 -2.098 -1.058
H 0.874 -2.427 0.661
H 2.053 -1.204 0.168

Transition state (Å), 25.8 kcal/mol above it:
C 2.031 1.540 0.150
C 0.715 1.716 0.689
O 0.391 1.835 1.868
Cl 3.381 1.850 1.219
H 2.207 1.912 -0.853
C -0.341 1.286 -0.323
P -0.433 -0.539 -0.173
C -1.457 -1.088 -1.547
C -1.308 -0.851 1.360
C 1.181 -1.142 -0.173
H -0.063 1.519 -1.352
H -1.311 1.719 -0.083
H -0.907 -0.941 -2.475
H -1.689 -2.146 -1.438
H -2.380 -0.511 -1.584
H -0.727 -0.412 2.171
H -2.283 -0.366 1.333
H -1.428 -1.921 1.510
H 1.480 -1.607 -1.108
H 1.424 -1.741 0.698
H 1.814 0.140 -0.026

Product (Å), at 7.7 kcal/mol:
C 2.086 1.748 0.176
C 0.660 1.659 0.671
O 0.322 1.916 1.802
Cl 3.232 2.232 1.423
H 2.140 2.462 -0.644
C -0.306 1.125 -0.351
P -0.405 -0.738 -0.188
C -1.571 -1.109 -1.510
C -1.249 -0.905 1.393
C 0.955 -1.676 -0.282
H 0.031 1.328 -1.370
H -1.288 1.566 -0.184
H -1.033 -1.098 -2.457
H -1.979 -2.105 -1.354
H -2.375 -0.376 -1.547
H -0.570 -0.612 2.192
H -2.124 -0.259 1.433
H -1.537 -1.944 1.524
H 1.370 -1.911 -1.252
H 1.574 -1.808 0.593
H 2.363 0.761 -0.204

Changing bonds at start, saddle and product (Å; atoms numbered as listed): O3-P7 1.93, 3.24, 3.40; C10-H21 1.08, 1.44, 2.82; C1-H21 3.98, 1.43, 1.09


CC#CC(O)(CC)N=O → CC#CC(=O)N(O)CC

Reactant (Å):
C 0.448 -3.362 -1.431
C 0.142 -2.030 -0.925
C -0.123 -0.937 -0.487
C -0.438 0.402 0.023
O -1.716 0.495 0.549
C 0.596 0.888 1.031
C 0.356 2.324 1.473
N -0.280 1.292 -1.221
O -1.330 1.734 -1.601
H 0.885 -3.302 -2.427
H -0.457 -3.963 -1.492
H 1.153 -3.868 -0.776
H -2.287 0.807 -0.169
H 1.579 0.775 0.573
H 0.549 0.206 1.879
H -0.636 2.431 1.906
H 0.442 3.016 0.636
H 1.090 2.614 2.220

Transition state (Å), 37.2 kcal/mol above it:
C 0.535 -3.645 -0.856
C 0.065 -2.278 -0.672
C -0.343 -1.149 -0.552
C -0.860 0.170 -0.481
O -2.086 0.384 -0.120
C 0.723 1.120 0.691
C 0.357 2.434 1.288
N -0.214 1.233 -1.072
O -1.023 2.243 -1.101
H 1.056 -3.738 -1.806
H -0.308 -4.334 -0.853
H 1.217 -3.930 -0.058
H -2.124 1.383 -0.408
H 1.677 1.039 0.191
H 0.513 0.253 1.307
H -0.216 2.321 2.204
H -0.246 3.002 0.566
H 1.251 3.021 1.493

Product (Å), at -22.3 kcal/mol:
C 0.437 -3.600 0.292
C -0.169 -2.314 -0.027
C -0.686 -1.258 -0.295
C -1.386 -0.045 -0.650
O -2.537 -0.025 -1.087
C 0.689 1.341 -0.249
C 0.943 2.312 0.888
N -0.722 1.110 -0.446
O -1.404 2.237 -0.889
H 1.110 -3.912 -0.505
H -0.332 -4.359 0.409
H 1.007 -3.539 1.218
H -2.246 1.829 -1.182
H 1.103 1.721 -1.185
H 1.130 0.369 -0.046
H 0.576 1.905 1.828
H 0.444 3.259 0.701
H 2.013 2.496 0.983

Changing bonds at start, saddle and product (Å; atoms numbered as listed): C4-C6 1.52, 2.19, 2.53; O5-H13 0.97, 1.04, 1.88; C6-N8 2.45, 2.00, 1.44; O9-H13 1.96, 1.56, 0.98